Calculated reactions (gas phase, electronic energies; from a machine-learned potential)

BC1=C(C(C)(C)S)OCC1N

| product | barrier (kJ/mol) |
|---|---|
| CC1(C)S[C@@]12OC[C@H]1[NH2+][BH2-][C@H]12 | 176 ± 3 |
| B/C(C(=O)C(C)(C)S)=C(/C)N | 246 ± 3 |
| BC(C(=C)N)C(=O)C(C)(C)S | 258 ± 3 |
| B/C=C(\OCC=N)C(C)(C)S | 326 ± 9 |
| B[C@@]12N[C@@H]1CO[C@H]2C(C)(C)S | 387 ± 9 |

CC#CC(N)(F)/C(N)=C/C

| product | barrier (kJ/mol) |
|---|---|
| CC#CC(=N)/C(N)=C/C.F | 174 ± 3 |
| C/C=C(\N)C1(F)N/C1=C/C | 377 ± 3 |
| C/C=C1\N/C(=C/C)C1(N)F | 393 ± 3 |

C=C1CN2O[C@@H]1[C@@H]2F

| product | barrier (kJ/mol) |
|---|---|
| C=C(C=O)C/N=C/F | 117 ± 9 |